Computed reactions and their energies (gas phase, electronic energies; relative to separate molecules; ±3 kJ/mol)

C=CC=C.C=CCCCl
  ClCCC1CC=CCC1   energy change -185 kJ/mol
  C=CC(C)C/C=C/CCl   energy change -93 kJ/mol